Calculated reactions, lowest barriers found (gas phase, electronic energies; relative to separate molecules; from a machine-learned potential, ±0.6 kcal/mol)

reactant: C#N.CC(Br)C(=O)O
product: CC(Br)C(=O)OC=N
barrier: 22.8 kcal/mol
reaction energy: -3.9 kcal/mol

reactant: C#N.CC(Br)C(=O)O
product: C/C(Br)=C(/O)OC=N
barrier: 46.2 kcal/mol
reaction energy: 16.9 kcal/mol

reactant: C#N.CC(Br)C(=O)O
product: C=NO/C(O)=C(\C)Br
barrier: 67.5 kcal/mol
reaction energy: 53.1 kcal/mol